Reactions found by calculation (gas phase, no zero-point energy; relative to separate molecules; ±3 kJ/mol)

CC[OH:3].C[C:2]#[C:1]CN=C=S>>CC[O:3]/[C:2](C)=[CH:1]/CN=C=S
broken O3-H4; formed C1-H4, C2-O3
energy change -139 kJ/mol   barrier 197 kJ/mol